Calculated reactions, lowest barriers found (gas phase, electronic energies; reactants and products apart; closed-shell steps only; from a machine-learned potential)

FC1(CBr)CN=N1

| product | barrier (kJ/mol) | reaction energy (kJ/mol) | kind |
|---|---|---|---|
| C=C(F)CBr.N#N | 122 ± 9 | -238 ± 2 | retro-[2+2] cycloaddition |
| C=N/N=C(/F)CBr | 140 ± 2 | -51 ± 2 | ring opening |
| Br/C=C1/CN=N1.F | 301 ± 2 | +77 ± 2 | loss of hydrogen fluoride |
| BrCC1=CN=N1.F | 356 ± 2 | +204 ± 2 | loss of hydrogen fluoride |

CC1OCC1=C=CF

| product | barrier (kJ/mol) | reaction energy (kJ/mol) | kind |
|---|---|---|---|
| C=COCC#CCF | 225 ± 2 | -4 ± 2 |  |
| C=C=C=CF.CC=O | 257 ± 3 | +44 ± 2 | retro-[2+2] cycloaddition |
| C=CC(=C=CF)CO | 266 ± 2 | -43 ± 2 |  |
| C#CC1=C(C)OC1.F | 294 ± 2 | +16 ± 2 | loss of hydrogen fluoride |
| C#CC1=COC1C.F | 301 ± 2 | +27 ± 2 | loss of hydrogen fluoride |

CC=C=NC=O.CSc1coso[nH]1

| product | barrier (kJ/mol) | reaction energy (kJ/mol) | kind |
|---|---|---|---|
| CC#C/N=C/O.CSC1=NOSOC1 | 131 ± 4 | -8 ± 4 |  |

C=C(F)/C(N)=C(/C)NN

| product | barrier (kJ/mol) | reaction energy (kJ/mol) | kind |
|---|---|---|---|
| C/C(F)=C(N)\C(C)=N\N | 95 ± 3 | -59 ± 3 | [1,5] hydrogen shift |
| CC1(NN)CC(F)=C1N | 185 ± 3 | +26 ± 3 | ring closure (ring of 4) |
| CC1=C(N)C(C)(F)NN1 | 222 ± 3 | -100 ± 3 |  |
| C/C(=[NH+]/[NH-])[C@]1(N)C[C@H]1F | 247 ± 9 | +109 ± 3 |  |
| C=C(NN)/C(N)=C(\C)F | 256 ± 3 | -17 ± 3 | [1,5] hydrogen shift |

CC(N)C(=S)CN

| product | barrier (kJ/mol) | reaction energy (kJ/mol) | kind |
|---|---|---|---|
| C[C@H](N)[C@H]1S[C@H]1N | 152 ± 2 | -23 ± 2 |  |
| CC(N)/C(S)=C\N | 232 ± 2 | -11 ± 2 | [1,3] hydrogen shift |
| NC[C@]1(S)C[C@H]1N | 276 ± 2 | +44 ± 2 |  |
| C=N.CC(N)[C]S | 296 ± 2 | +298 ± 2 |  |
| C=CC(=S)CN.N | 304 ± 2 | +59 ± 2 | loss of ammonia |
| CCN.S=C1CN1 | 402 ± 2 | +168 ± 2 |  |

[C-]#[N+]/N=C(\C)Cl

| product | barrier (kJ/mol) | reaction energy (kJ/mol) | kind |
|---|---|---|---|
| C#[N+][N-]C(=C)Cl | 239 ± 2 | +88 ± 2 | [1,5] hydrogen shift |
| [C-]#[N+]/C(C)=N/Cl | 317 ± 2 | -10 ± 2 |  |